Isomers by computed energy, kJ/mol (gas phase, electronic energies; best shapes found; from a machine-learned potential, ±3 kJ/mol)

C=C/C(=C/C=N/C)SC < C=CC(=C=CNC)SC < C/C=C(\C#CNC)SC < C/N=C\C1=C(SC)C1C < CSC1=CC[NH+](C)C=[C-]1
0, 74, 89, 123, 225

CCC1(NF)CCO[SiH2]O1 < CCC(CC=O)(NF)O[SiH3] < CC[C@@]1(O[SiH3])C[C@@H](O)N1F < CCC(/C=C/O)(NF)O[SiH3]
0, 176, 215, 217

C=C=[NH+][BH2-]OC=O < BOC1OCC1=N < BOC1ONC1=C < B1C[C@@H]2NO[C@H]2O1
0, 82, 235, 275

Cc1ccc(NC(=S)NCC=O)cc1 < Cc1ccc(NC2=NC(CO)S2)cc1 < Cc1ccc(NC(=S)NC2CO2)cc1
0, 74, 95